Calculated relative energies of isomers, kJ/mol (gas phase, electronic energies; best shapes found; ±3 kJ/mol)

NCC1(F)CNCCO1  0
C=CNCC(O)(F)CN  21
N/C=C(\F)CNCCO  77
NCC1(F)C[NH2+]C[CH-]O1  285

---

FC12CCOCP1S2  0
FC1=CCOCP1S  11
COC/C=C(/F)P=S  75
FC1=PCOCC1S  76
C=CC(F)=P(=S)CO  78
F/C=C/COCP=S  78

---

C=C(C)P1CC(O)CCS1  0
C=C(C)P(CC=O)SCC  47
C=C(O)CCSP=C(C)C  70
CC(C)=PCC(O)CC=S  143
C=C(C)PCC(O)CC=S  148

---

O=C1OC=NO[SiH2]1  0
O=C1O/C(=N/O)[SiH2]1  134
O=NC1OC(=O)[SiH2]1  204

---

OC1CCSN1  0
NC1CCSO1  22
NSCCC=O  25
NSC/C=C/O  62

---

CC(=O)CC1C=C(C)S1  0
C=C[C@@H]1S[C@@H]1CC(C)=O  8
C=C=CC(S)CC(C)=O  69
C=C(C)OC(=C)/C=C/S  84
C=C=CC(S)CC(=C)O  126